Lowest calculated barriers found (electronic energies, gas phase; reactants and products apart; closed-shell steps only; machine-learned potential)

# CC(N)(O)c1ccccc1
1. CC(=O)c1ccccc1.N; Ea = 40.6 ± 0.7 kcal/mol, energy change 5.2 ± 0.7 kcal/mol
2. CC(=N)c1ccccc1.O; Ea = 53.7 ± 0.7 kcal/mol, energy change 10.0 ± 0.7 kcal/mol
3. C=C(N)c1ccccc1.O; Ea = 56.7 ± 0.7 kcal/mol, energy change 13.8 ± 0.7 kcal/mol
4. C.NC(=O)c1ccccc1; Ea = 76.8 ± 0.7 kcal/mol, energy change -5.2 ± 0.7 kcal/mol
5. C[C@]1(N)O[C@@]12C=CC=CC2; Ea = 79.8 ± 0.8 kcal/mol, energy change 42.7 ± 0.7 kcal/mol
# CO/C=C1/C=CC=[S+]1
1. C=[O+]Cc1cccs1; Ea = 68.6 ± 0.6 kcal/mol, energy change 23.5 ± 0.6 kcal/mol
2. CO[C]C1C=CC=[S+]1; Ea = 87.8 ± 0.6 kcal/mol, energy change 64.2 ± 0.6 kcal/mol
3. C[OH+][C]c1cccs1; Ea = 98.8 ± 0.6 kcal/mol, energy change 74.2 ± 0.6 kcal/mol
# N#CCCC(N)(O)OC(F)(F)F
1. N#CCCC(N)=O.OC(F)(F)F; Ea = 15.7 ± 0.8 kcal/mol, energy change -5.5 ± 0.8 kcal/mol
2. N.N#CCCC(=O)OC(F)(F)F; Ea = 43.1 ± 0.9 kcal/mol, energy change 4.0 ± 0.8 kcal/mol
3. N#CCCC(=N)OC(F)(F)F.O; Ea = 60.9 ± 0.8 kcal/mol, energy change 13.5 ± 0.8 kcal/mol
4. N=C1CCC(N)(OC(F)(F)F)O1; Ea = 62.1 ± 0.8 kcal/mol, energy change -0.5 ± 0.8 kcal/mol
5. N=C1CCC(O)(OC(F)(F)F)N1; Ea = 73.0 ± 0.9 kcal/mol, energy change -4.1 ± 0.8 kcal/mol
# CCC(C)(C)C=C=CO
1. CCC(C)(C)/C=C/C=O; Ea = 48.5 ± 0.4 kcal/mol, energy change -25.4 ± 0.4 kcal/mol
2. CCC(C)(C)/C=C\C=O; Ea = 50.6 ± 0.4 kcal/mol, energy change -19.4 ± 0.4 kcal/mol
3. C[C@H]1[C@@H](O)C=CC1(C)C; Ea = 105.8 ± 0.4 kcal/mol, energy change -28.8 ± 0.4 kcal/mol
# CCO/C(F)=C(\F)COC
1. C=C.COCC(F)C(=O)F; Ea = 37.5 ± 0.7 kcal/mol, energy change -6.7 ± 0.7 kcal/mol
2. C=C(F)C(F)OCC.C=O; Ea = 49.2 ± 0.8 kcal/mol, energy change 3.3 ± 0.7 kcal/mol
3. C=C.COC/C(F)=C(/O)F; Ea = 63.7 ± 0.7 kcal/mol, energy change 16.7 ± 0.7 kcal/mol
4. C=C(F)C(F)(OC)OCC; Ea = 64.0 ± 0.8 kcal/mol, energy change -16.2 ± 0.7 kcal/mol
5. C=O.CCO/C(F)=C(/C)F; Ea = 75.0 ± 2.1 kcal/mol, energy change 6.0 ± 0.7 kcal/mol
6. CCOC(F)=C=COC.F; Ea = 79.0 ± 0.7 kcal/mol, energy change 20.5 ± 0.7 kcal/mol
# C[C@](O)(ON)[C@@H](O)C#N
1. CC(=O)C(O)C#N.NO; Ea = 48.9 ± 0.6 kcal/mol, energy change 13.6 ± 0.6 kcal/mol
# C=C(C)NNC.C=C(CCl)PC
1. C/P=C(/C)CCl.CNN=C(C)C; Ea = 42.1 ± 0.8 kcal/mol, energy change -14.1 ± 0.8 kcal/mol
2. CPC1(CCl)C[C-](C)N[NH+](C)C1; Ea = 60.5 ± 1.0 kcal/mol, energy change 31.5 ± 0.9 kcal/mol
# NC(O)(CO)CC1CC1
1. N.O=C(CO)CC1CC1; Ea = 42.6 ± 0.6 kcal/mol, energy change 9.0 ± 0.6 kcal/mol
2. N=C(CO)CC1CC1.O; Ea = 55.8 ± 0.6 kcal/mol, energy change 11.8 ± 0.6 kcal/mol
3. [NH3+]C(O)([CH-]O)CC1CC1; Ea = 74.5 ± 0.6 kcal/mol, energy change 69.1 ± 0.6 kcal/mol
4. CC[C@H]1C[C@](N)(O)CO1; Ea = 81.1 ± 0.7 kcal/mol, energy change -15.1 ± 0.6 kcal/mol
5. CC1CC1.NC(=O)CO; Ea = 82.3 ± 0.7 kcal/mol, energy change -0.1 ± 0.6 kcal/mol